Computed barriers and reaction energies (gas phase, electronic energies; reactants and products apart; machine-learned potential, ±3 kJ/mol)

CC/[C:1](Cl)=C/[NH2:2].N[CH:3]=[C:4]1COC1 → CC[C@@:1](Cl)(C=[NH:2])[C@H:3](N)[CH:4]1COC1 (addition): broken N2-H5; formed C1-C3, H5-C4; barrier 139 kJ/mol, reaction energy -88 kJ/mol

CC1=NC[CH2:4][O:3][C:2]1(C)C(N)=[CH2:1] → CC(=N/C[CH:4]=[O:3])/[C:2](C)=C(/N)[CH3:1] (rearrangement): broken C2-O3, C4-H5; formed C1-H5; barrier 221 kJ/mol, reaction energy +8 kJ/mol

C=C(N)[C:1]1([CH3:2])C(C)=NCC[O:3]1 → C=C(N)[C:1](/C(C)=N\CC[OH:3])=[CH2:2] (rearrangement): broken C1-O3, C2-H4; formed O3-H4; barrier 279 kJ/mol, reaction energy +49 kJ/mol

C=[C:1](N)[C:2]1(C)OC[CH2:3]N=C1C → C=[CH:1]N.CC1=[C:2](C)OC[CH:3]=N1 (fragmentation): broken C1-C2, C3-H4; formed C1-H4; barrier 283 kJ/mol, reaction energy +97 kJ/mol